Lowest calculated barriers found (gas phase, no zero-point energy; reactants and products apart)

From O=C(F)OC(=S)Cl

| product | barrier (kcal/mol) | reaction energy (kcal/mol) |
|---|---|---|
| O=C(F)SC(=O)Cl | 18 ± 1 | -14 ± 1 |
| O=C(F)Cl.O=C=S | 35 ± 1 | -23 ± 1 |

From CCO/C=N/O.Cn1nc(Br)c(=S)s1

| product | barrier (kcal/mol) | reaction energy (kcal/mol) |
|---|---|---|
| CCO[C@@H](N=O)[C@]1(S)SN(C)N=C1Br | 40 ± 1 | 19 ± 1 |

From C=CC1=CNC1.O=C/C=C1\CN1

| product | barrier (kcal/mol) | reaction energy (kcal/mol) |
|---|---|---|
| [O-]/C=C/C1(C/C=C2/C=[NH+]C2)CN1 | 21 ± 1 | 14 ± 2 |
| C1=C2CN[C@@H]2O[C@@H](/C=C2\CN2)C1 | 24 ± 1 | -19 ± 1 |
| C[C@@H](C1=CNC1)[C@H](C=O)C1=NC1 | 25 ± 1 | -21 ± 1 |

From FC1OC1=S.NCC(=O)CP

| product | barrier (kcal/mol) | reaction energy (kcal/mol) |
|---|---|---|
| O=C(CP)C[NH2+][C@@]1([S-])O[C@H]1F | 3 ± 1 | -7 ± 1 |
| NCC(=O)CP[C@@]1(S)O[C@@H]1F | 53 ± 1 | -23 ± 1 |